Loss of fluoromethane: 4 computed examples (electronic energies, gas phase; products apart; closed-shell steps only; machine-learned potential, ±3 kJ/mol)

reaction energy, barrier in kJ/mol
C[O+](CCl)[B-](F)(F)F | CF.FB(F)OCCl | 79 | 265
CCC(C)(Cl)CF | C=C(Cl)CC.CF | 119 | 447
C=C1C[C@H]([C@@H](N)CF)[C@@]1(C)F | C=C1C[C@H](C=N)[C@@]1(C)F.CF | 84 | 463
CN1OC[C@H]([C@@H](Br)OCF)S1 | CF.CN1OCC(C(=O)Br)S1 | 28 | 366